Calculated reactions, lowest barriers found (gas phase, electronic energies; products apart, ions in contact; closed-shell steps only)

{
 "reactant": "O=NCC[N+](=O)[O-]",
 "reactions_kcal_mol": [
  {
   "product": "C=CN=O.O=NO",
   "reaction_energy": 14.4,
   "barrier": 42.8,
   "error": 0.5
  },
  {
   "product": "O=[NH+]CC=[N+]([O-])[O-]",
   "reaction_energy": 30.3,
   "barrier": 46.4,
   "error": 0.5,
   "type": "[1,3] hydrogen shift"
  },
  {
   "product": "O=[N+]=O.[O-]N1CC1",
   "reaction_energy": 56.3,
   "barrier": 64.4,
   "error": 2.1
  },
  {
   "product": "O=NCCON=O",
   "reaction_energy": 1.8,
   "barrier": 65.9,
   "error": 0.5,
   "type": "[1,2] shift of a group"
  },
  {
   "product": "O=NC/C=[N+](\\[O-])O",
   "reaction_energy": 12.2,
   "barrier": 66.0,
   "error": 0.5,
   "type": "[1,3] hydrogen shift"
  },
  {
   "product": "O=NC/C=[N+](/[O-])O",
   "reaction_energy": 13.6,
   "barrier": 66.6,
   "error": 0.5,
   "type": "[1,3] hydrogen shift"
  }
 ]
}

* * *

{
 "reactant": "COC([O-])(OC)OCc1ccncc1",
 "reactions_kcal_mol": [
  {
   "product": "COC(=O)OC.[O-]Cc1ccncc1",
   "reaction_energy": 6.1,
   "barrier": 7.6,
   "error": 1.0,
   "type": "dissociation"
  },
  {
   "product": "CO.COC(=O)OC=C1C=C[N-]C=C1",
   "reaction_energy": 7.9,
   "barrier": 19.1,
   "error": 1.0,
   "type": "loss of methanol"
  },
  {
   "product": "CO.[CH2-]OC(=O)OCc1ccncc1",
   "reaction_energy": 30.7,
   "barrier": 31.6,
   "error": 1.0,
   "type": "loss of methanol"
  },
  {
   "product": "COCOC(=O)OC.[c-]1ccncc1",
   "reaction_energy": 39.2,
   "barrier": 72.4,
   "error": 1.0
  },
  {
   "product": "COC(=O)OCc1ccncc1.[CH2-]O",
   "reaction_energy": 51.8,
   "barrier": 78.3,
   "error": 1.0
  }
 ]
}

* * *

{
 "reactant": "OB(O)CBCl",
 "reactions_kcal_mol": [
  {
   "product": "OBCB(O)Cl",
   "reaction_energy": -3.0,
   "barrier": 39.4,
   "error": 0.4
  },
  {
   "product": "B=C.OB(O)Cl",
   "reaction_energy": 54.1,
   "barrier": 53.4,
   "error": 0.4
  },
  {
   "product": "C=BCl.OBO",
   "reaction_energy": 56.4,
   "barrier": 56.1,
   "error": 0.4
  },
  {
   "product": "CBCl.O=BO",
   "reaction_energy": 26.6,
   "barrier": 65.8,
   "error": 0.4
  }
 ]
}

* * *

{
 "reactant": "CCCC(N=O)c1ccc(C(F)(F)F)cc1",
 "reactions_kcal_mol": [
  {
   "product": "CCCC1=NO[C@@H]2C=C(C(F)(F)F)C=C[C@H]12",
   "reaction_energy": 4.3,
   "barrier": 63.6,
   "error": 1.1
  },
  {
   "product": "C=C.CC(N=O)c1ccc(C(F)(F)F)cc1",
   "reaction_energy": 25.8,
   "barrier": 114.0,
   "error": 1.1,
   "type": "loss of ethylene"
  }
 ]
}